Easiest reactions found, calculated (gas phase, electronic energies; relative to separate molecules; products apart, ions in contact; closed-shell steps only; machine-learned potential)

reaction, barrier, reaction energy (kcal/mol)
Cl[C@H]1CC[C@@H]2P[C@@H]12 >> ClC1C=[PH]=CCC1  19.4 ± 0.5  -5.8 ± 0.5
C1OC(ON2NO2)O1.C=C1N2CC12N >> N=C1CN=C1CNN=O.O=COCO  3.2 ± 1.0  -143.3 ± 1.0
C1OC(ON2NO2)O1.C=C1N2CC12N >> CC1=NCC1=N.N1=NO1.O=COCO  7.7 ± 1.0  -88.1 ± 1.0
C1OC(ON2NO2)O1.C=C1N2CC12N >> C=C1C(=N)CN1COC=O.O=NNO  30.1 ± 1.0  -104.9 ± 1.0
CS[C@H](C)[C@@H](F)C1CCC1 >> CS/C(C)=C\C1CCC1.F  59.9 ± 0.7  11.1 ± 0.7
CS[C@H](C)[C@@H](F)C1CCC1 >> C=C.C=C[C@H](F)[C@@H](C)SC  70.2 ± 2.1  22.8 ± 0.7
COC/C([O-])=C\CC#N >> CO[CH-]/C(O)=C\CC#N  46.8 ± 0.6  29.6 ± 0.6
COC/C([O-])=C\CC#N >> C=C([O-])CCC#N.C=O  49.6 ± 0.6  -0.5 ± 0.6
COC/C([O-])=C\CC#N >> COC/C(O)=[C-]\CC#N  58.3 ± 0.7  36.5 ± 0.6
N[SiH](S)N1C=CCS1 >> N[SiH]([S-])[N+]1=CCCS1  27.2 ± 0.6  2.2 ± 0.6
N[SiH](S)N1C=CCS1 >> [NH3+][SiH]([S-])N1C=CCS1  31.7 ± 0.6  7.7 ± 0.6
N[SiH](S)N1C=CCS1 >> N[SiH]1SCC=CN1S  51.9 ± 0.7  -0.1 ± 0.6
N[SiH](S)N1C=CCS1 >> N[SiH](S)/N=C/C=C\S  56.9 ± 2.1  1.2 ± 0.6
N[SiH](S)N1C=CCS1 >> N[Si]1(S)NC=CCS1  62.4 ± 2.1  -39.6 ± 0.6
N[SiH](S)N1C=CCS1 >> N[SiH2]S.c1cnsc1  63.3 ± 0.6  16.4 ± 0.6
CCN(C#N)C(C)N >> CC=N.CCN=C=N  35.8 ± 0.6  21.8 ± 0.6
CCN(C#N)C(C)N >> C=CN.CCN=C=N  45.8 ± 0.6  24.8 ± 0.6
CCN(C#N)C(C)N >> C=C.CC(N)NC#N  79.4 ± 0.6  21.6 ± 0.6
CCN(C#N)C(C)N >> CCN1C(=N)NC1C  83.7 ± 0.6  5.3 ± 0.6